Lowest calculated barriers found (gas phase, electronic energies; reactants and products apart; closed-shell steps only)

# O[C@H](F)[C@@H](F)/C=C\Br

| product | barrier (kcal/mol) | reaction energy (kcal/mol) |
|---|---|---|
| F/C=C\CBr.O=CF | 49.3 ± 0.6 | 7.5 ± 0.6 |
| F.O=CC(F)/C=C\Br | 51.2 ± 0.6 | 14.7 ± 0.6 |
| F.O=C(F)C/C=C\Br | 61.6 ± 0.6 | -9.1 ± 0.6 |
| F.OC(F)C=C=CBr | 73.0 ± 0.6 | 26.7 ± 0.6 |
| F[C@H]1C[C@@H](Br)O[C@@H]1F | 76.9 ± 0.6 | -11.1 ± 0.6 |
| F[C@@H]1[C@@H](F)O[C@@H]1CBr | 79.1 ± 0.6 | 8.4 ± 0.6 |

---

# C=C=C1CCO1.C[SiH2]C(O)=S

| product | barrier (kcal/mol) | reaction energy (kcal/mol) |
|---|---|---|
| C[SiH](C/C=C1/CCO1)C(O)=S | 38.6 ± 2.1 | -50.9 ± 0.8 |
| C=C=CCCO[SiH](C)C(O)=S | 54.4 ± 0.8 | -65.9 ± 0.8 |

---

# C=C1C=NCSC1

| product | barrier (kcal/mol) | reaction energy (kcal/mol) |
|---|---|---|
| CC1=CN=CSC1 | 56.6 ± 0.5 | -6.2 ± 0.5 |
| C=NC=C1CSC1 | 61.0 ± 2.1 | 20.3 ± 0.5 |
| C1=NCSC12CC2 | 75.1 ± 2.1 | 7.0 ± 0.5 |
| C=C1C=NC[SH+][CH-]1 | 90.2 ± 2.1 | 49.2 ± 0.5 |

---

# O=C1CC=C(Br)C1

| product | barrier (kcal/mol) | reaction energy (kcal/mol) |
|---|---|---|
| C=C(Br)/C=C\C=O | 70.4 ± 0.5 | 22.6 ± 0.5 |
| O=C1C=CC(Br)=C1.[H][H] | 72.6 ± 0.5 | 38.7 ± 0.5 |
| C=C/C(Br)=C\C=O | 73.2 ± 2.1 | 20.3 ± 0.5 |
| O=C1C[C@H]2[C@@H](Br)[C@@H]12 | 74.1 ± 2.1 | 28.8 ± 0.5 |
| OC1=CC(Br)=CC1 | 74.5 ± 0.5 | 9.2 ± 0.5 |

---

# CCCC(=N)C(=N)Cl

| product | barrier (kcal/mol) | reaction energy (kcal/mol) |
|---|---|---|
| CCCC#N.N[C]Cl | 49.7 ± 0.6 | 37.0 ± 0.6 |
| CCCC(=C=N)NCl | 65.0 ± 0.6 | 46.7 ± 0.6 |
| N/C(Cl)=C1/CCCN1 | 79.5 ± 2.1 | -2.2 ± 0.6 |
| C#N.CCCC(=N)Cl | 93.6 ± 2.1 | 9.9 ± 0.6 |

---

# C=C(OC)SC.CCC1CC1

| product | barrier (kcal/mol) | reaction energy (kcal/mol) |
|---|---|---|
| CO[C@H](C[C@@H](C)C1CC1)SC | 94.2 ± 0.8 | -20.0 ± 0.8 |